Isomers, calculated energies in kJ/mol (gas phase, electronic energies; best shapes found; from a machine-learned potential, ±2 kJ/mol)

C=C(C)C1CNC1=O < CC1=C(CN)C(=O)C1 < C=C(C)C(=C=O)CN < CC(C)=C1C(=O)C1N
0, 46, 53, 168